Dissociation: 6 computed examples (gas phase, electronic energies; products in contact; closed-shell steps only)

(barrier, reaction energy; kJ/mol)
O=C1C=C([B-](O)(O)Br)C(=O)O1>>O=C1C=C(B(O)O)C(=O)O1.[Br-]  22 ± 3  13 ± 3
C=C(OCC)C(N)(Br)OC>>C=C(OCC)C(=[NH2+])OC.[Br-]  27 ± 3  -15 ± 3
CC(N)([O-])C(F)(F)F>>CC(N)=O.F[C-](F)F  74 ± 2  -1 ± 2
CNC(=S)N(C)SN>>C/N=C(\[S-])NC.[NH2+]=S  220 ± 9  200 ± 9
CNC(=S)N(C)SN>>C/N=C(/[S-])NC.[NH2+]=S  239 ± 9  223 ± 9
CCN(N)CNC>>C=[NH+]C.CC[N-]N  254 ± 9  242 ± 9